Lowest calculated barriers found (gas phase, electronic energies; relative to the pair in contact; products in contact)

# C[C+](C)C.FC(F)(F)OC1CS1
- CC(C)C.FC(F)(F)OC1=[S+]C1: barrier 20 ± 1 kcal/mol   reaction energy 15 ± 1 kcal/mol


# C#CCC1CS1.C[S-]
- C#CCC([S-])CSC: barrier 5 ± 1 kcal/mol   reaction energy -19 ± 1 kcal/mol
- C#CCC(C[S-])SC: barrier 11 ± 1 kcal/mol   reaction energy -17 ± 1 kcal/mol
- C#CCC=C.CS[S-]: barrier 16 ± 1 kcal/mol   reaction energy -6 ± 1 kcal/mol
- [CH-]=C(CC1CS1)SC: barrier 16 ± 1 kcal/mol   reaction energy 13 ± 1 kcal/mol


# C=C[O-].O=CC1CS1
- C=COCC([S-])C=O: barrier 8 ± 1 kcal/mol   reaction energy -17 ± 1 kcal/mol
- C=COC(C=O)C[S-]: barrier 8 ± 1 kcal/mol   reaction energy -11 ± 1 kcal/mol


# O=C(O)C1CS1.[Cl-]
- Cl.[O-]/C(O)=C/C=S: barrier 48 ± 2 kcal/mol   reaction energy -5 ± 1 kcal/mol
- C=C(S)C(=O)O.[Cl-]: barrier 50 ± 2 kcal/mol   reaction energy -5 ± 1 kcal/mol


# CCC1CS1.C[S-]
- CCC([S-])CSC: barrier 5 ± 1 kcal/mol   reaction energy -18 ± 1 kcal/mol
- CCC(C[S-])SC: barrier 8 ± 1 kcal/mol   reaction energy -17 ± 1 kcal/mol
- C=CCC.CS[S-]: barrier 15 ± 1 kcal/mol   reaction energy -8 ± 1 kcal/mol
- C/C=C/C[S-].CS: barrier 19 ± 1 kcal/mol   reaction energy 5 ± 1 kcal/mol
- C=C([S-])CC.CS: barrier 37 ± 2 kcal/mol   reaction energy -11 ± 1 kcal/mol


# C1CS1.[CH2-]C#N
- N#CCCC[S-]: barrier 6 ± 1 kcal/mol   reaction energy -44 ± 1 kcal/mol
- C=C.N#CC[S-]: barrier 14 ± 1 kcal/mol   reaction energy -22 ± 1 kcal/mol
- CC#N.[CH-]1CS1: barrier 18 ± 1 kcal/mol   reaction energy 13 ± 1 kcal/mol